Calculated barriers for different R in [R]C(C)=C=O with ammonia (addition) (electronic energies, gas phase; relative to separate molecules; lowest routes found; ±2 kJ/mol)

R = dimethylphosphino: CC(=C=O)P(C)C.N → C/C(=C(\N)O)P(C)C

| R | barrier (kJ/mol) | reaction energy (kJ/mol) |
|---|---|---|
| chloro | 83 | -98 |
| 2-oxopropyl | 97 | -82 |
| propynyl | 98 | -88 |
| H | 102 | -60 |
| dimethylphosphino | 117 | -69 |
| trimethylsilyl | 130 | -30 |